C=CCOC(=O)OC with 5 partners: lowest calculated barriers found (gas phase, electronic energies; relative to the pair in contact; products in contact; machine-learned potential)

| partner | products | barrier (kJ/mol) | reaction energy (kJ/mol) |
|---|---|---|---|
| acetaldehyde enolate | C=CCOC([O-])(OC)OC=C | 12 ± 2 | 7 ± 2 |
| cyanomethanide | C=CCOC([O-])(CC#N)OC | 20 ± 3 | -69 ± 3 |
| hydroxide | C=CCOC(=O)O[CH2-].O | 25 ± 2 | 18 ± 2 |
| nitronium | C=C/C=[O+]/C(=O)OC.O=[NH+][O-] | 86 ± 3 | -131 ± 3 |
| chloride | C=CCOC(=O)[O-].CCl | 90 ± 3 | 23 ± 3 |